Calculated barriers (gas phase, no zero-point energy; closed-shell steps only)

O=[C:1]1[CH2:2]CC[CH:3]1C=[O:4] → O=[C:1]=[CH:2]CC/[CH:3]=C\[OH:4] (rearrangement): broken C1–C3, C2–H5; formed O4–H5; activation energy 2.42 ± 0.01 eV

O=C1CCC[CH:1]1C=[O:2] → O=C1CCC/[C:1]1=C/[OH:2] ([1,3] hydrogen shift): broken C1–H3; formed O2–H3; activation energy 2.68 ± 0.02 eV

O=C[CH:2]1CCCC1=[O:1] → O=C[C:2]1=C([OH:1])CCC1 ([1,3] hydrogen shift): broken C2–H3; formed O1–H3; activation energy 2.88 ± 0.01 eV

O=C1C[CH2:3][CH2:2][CH:1]1C=[O:4] → O=C(C[CH:3]=[CH2:2])/[CH:1]=C\[OH:4] (rearrangement): broken C1–C2, C3–H5; formed O4–H5; activation energy 2.95 ± 0.01 eV

O=CC1CC[CH2:2]C1=[O:1] → O=CC1CC[CH:2]=C1[OH:1] ([1,3] hydrogen shift): broken C2–H3; formed O1–H3; activation energy 3.33 ± 0.01 eV

O=C[CH:2]1[C:1](=O)CC[CH2:3]1 → O=C/[CH:2]=[CH:3]/CC[CH:1]=O (rearrangement): broken C1–C2, C3–H4; formed C1–H4; activation energy 3.71 ± 0.02 eV

* * *

N([BH2:1])[CH3:2] → [NH+]([BH3-:1])=[CH2:2] ([1,3] hydrogen shift): broken C2–H3; formed B1–H3; activation energy 2.63 ± 0.01 eV

C[NH:2][BH2:1] → C[N:2]=[BH:1].[H:3][H:4] (loss of hydrogen): broken B1–H3, N2–H4; formed H3–H4; activation energy 3.33 ± 0.01 eV

[BH2:1][NH:2][CH3:3] → [BH:1]=[NH:2].[CH4:3] (loss of methane): broken B1–H4, N2–C3; formed C3–H4; activation energy 3.80 ± 0.01 eV

* * *

O=C1[C@H]([CH2:3]C=[CH2:4])CC[C@@H]1[CH:1]=[O:2] → O=C1[C@H]2CC[C@@H]1[C@H:1]([OH:2])[CH2:4]C=[CH:3]2 (rearrangement): broken C3–H5; formed C1–C4, O2–H5; activation energy 2.31 ± 0.02 eV

O=C[C@H]1CC[C@@H:2](C[CH:3]=[CH2:4])C1=[O:1] → O=CC1CC[C:2]2=C1[O:1][CH2:4][CH2:3]C2 (rearrangement): broken C2–H5; formed O1–C4, C3–H5; activation energy 2.82 ± 0.02 eV

C=CC[C@H]1C(=O)[C@@H:1](C=[O:4])[CH2:2][CH2:3]1 → C=CCC(C(=O)/[CH:1]=C\[OH:4])[CH:3]=[CH2:2] (rearrangement): broken C1–C2, C3–H5; formed O4–H5; activation energy 2.99 ± 0.02 eV

C=CC[C@@H:3]1CC[C@H:2](C=O)[C:1]1=O → C=CC[CH2:3]CC[C:2](C=O)=[C:1]=O (rearrangement): broken C1–C3, C2–H4; formed C3–H4; activation energy 3.48 ± 0.02 eV

C=CC[C@@H]1C[CH2:3][C@H:2](C=O)[C:1]1=O → C=CCC(C/[CH:3]=[CH:2]/C=O)[CH:1]=O (rearrangement): broken C1–C2, C3–H4; formed C1–H4; activation energy 3.69 ± 0.02 eV

C=CC[C@H]1C(=O)[C@@H:1](C=O)[CH2:2][CH2:3]1 → C=CCC(C(=O)[C:1](C=O)=[CH2:2])[CH3:3] (rearrangement): broken C1–H4, C2–C3; formed C3–H4; activation energy 4.04 ± 0.09 eV